Calculated reaction energies (electronic energies, gas phase; products apart; ±0.8 kcal/mol)

{
  "reactant": "C=C(N)C(=O)C(C)(OC)S[SiH3]",
  "reactions_kcal_mol": [
    {
      "product": "COC1(C)S[SiH2]O/C1=C(\\C)N",
      "reaction_energy": -38.9
    },
    {
      "product": "C=C(N)/C([OH+][SiH2][S-])=C(/C)OC",
      "reaction_energy": 4.1
    },
    {
      "product": "C=C(N)/C(O)=C(/C)OC.[SiH2]=S",
      "reaction_energy": 26.3
    },
    {
      "product": "C=C(N)C(=O)C(=C)OC.[SiH3]S",
      "reaction_energy": 18.1
    },
    {
      "product": "CO[C@]1(C)S[SiH2]O[C@@]12C[C@H]2N",
      "reaction_energy": -24.4
    },
    {
      "product": "C/C(N)=C1\\OCOC1(C)S[SiH3]",
      "reaction_energy": -5.1
    },
    {
      "product": "COC(C)(S[SiH3])C(=O)C(C)=N",
      "reaction_energy": 0.1,
      "type": "[1,3] hydrogen shift"
    },
    {
      "product": "COC(C)(S[SiH3])/C(O)=C1\\CN1",
      "reaction_energy": 36.8
    },
    {
      "product": "C=C(N)C(=O)C(=C)S[SiH3].CO",
      "reaction_energy": 18.8,
      "type": "loss of methanol"
    },
    {
      "product": "CO[C@]1(S[SiH3])CC[C@H](N)C1=O",
      "reaction_energy": -10.8
    }
  ]
}